Isomers by computed energy, kJ/mol (electronic energies, gas phase; best shapes found; machine-learned potential)

COCC1=CCCC=N1 < COCC1CC=CC=N1 < COCC1C=CCC=N1 < COCC1=N[C@H]2C[C@H]2C1 < CO/C=C1\C[C@@H]2C[C@@H]2N1
0, 4 ± 3, 7 ± 3, 34 ± 3, 66 ± 3

C[C@]12CCC[C@H](CO1)O2 < C1CCC2(C1)OCCO2 < C=CCC1(C)OCCO1 < C=CCC(=C)OCCO
0, 39 ± 2, 97 ± 2, 165 ± 2

CCOC(=C=C=O)C#N < CC1OC(=C=C=O)C1=N < CC(C#N)OC#CC=O < CC1OC2=C=C(O)N=C21
0, 45 ± 3, 85 ± 3, 324 ± 3

CC(=O)OCCO < CC1(O)OCCO1 < C=C(O)OCCO
0, 32 ± 1, 110 ± 1